Easiest reactions found, calculated (gas phase, no zero-point energy; ±3 kJ/mol)

{
 "reactant": "C/C(N)=C1/CC(=O)ON1",
 "reactions_kj_mol": [
  {
   "product": "CC1(N)OC(=O)CC1=N",
   "barrier": 69,
   "reaction_energy": -192,
   "type": "[1,3] shift of a group"
  },
  {
   "product": "CC(=N)[C@]12C[C@@]1(O)ON2",
   "barrier": 271,
   "reaction_energy": 209
  },
  {
   "product": "C/C(N)=C(/CC=O)N=O",
   "barrier": 356,
   "reaction_energy": 60
  }
 ]
}